Computed barriers and reaction energies (gas phase, electronic energies; products apart; closed-shell steps only; from a machine-learned potential, ±0.8 kcal/mol)

CC(=O)NCN(C)/[CH:1]=C\[CH2:2][CH2:3][OH:4] → CC(=O)NCN(C)[CH2:1]C=[CH2:2].[CH2:3]=[O:4] (loss of formaldehyde): broken C2–C3, O4–H5; formed C1–H5; barrier 47.9 kcal/mol, ΔE 23.7 kcal/mol

C[N:2](/C=[CH:1]/OC(F)(F)F)[CH2:3][CH3:4] → C/[N:2]=C/[CH2:1]OC(F)(F)F.[CH2:3]=[CH2:4] (loss of ethylene): broken N2–C3, C4–H5; formed C1–H5; barrier 59.1 kcal/mol, ΔE 18.3 kcal/mol

C[N:2](/C=[CH:1]/OC(F)(F)F)[CH2:3][CH3:4] → C/[N:2]=C\[CH2:1]OC(F)(F)F.[CH2:3]=[CH2:4] (loss of ethylene): broken N2–C3, C4–H5; formed C1–H5; barrier 61.7 kcal/mol, ΔE 21.7 kcal/mol

C[N:1](/C=C/OC(F)(F)F)[CH2:2][CH3:3] → C[NH:1]/C=C/OC(F)(F)F.[CH2:2]=[CH2:3] (loss of ethylene): broken N1–C2, C3–H4; formed N1–H4; barrier 76.7 kcal/mol, ΔE 23.0 kcal/mol

CCN(C)/C=[CH:1]/[O:2][C:3](F)(F)[F:4] → CCN(C)/C=[CH:1]/[F:4].F[C:3](F)=[O:2] (fragmentation): broken C1–O2, C3–F4; formed C1–F4; barrier 78.2 kcal/mol, ΔE 13.6 kcal/mol

CCN(C)/[CH:2]=[CH:1]/[O:3]C(F)(F)F → CCN(C)[C:2]#[CH:1].FC(F)(F)[OH:3] (fragmentation): broken C1–O3, C2–H4; formed O3–H4; barrier 78.5 kcal/mol, ΔE 29.8 kcal/mol